Calculated reactions (gas phase, no zero-point energy; relative to separate molecules; closed-shell steps only)

From NCS/C(Cl)=C/NO

| product | barrier (kcal/mol) | kind |
|---|---|---|
| C=N.ONCC(=S)Cl | 41 ± 1 |  |
| NCC(NO)C(=S)Cl | 45 ± 1 | [1,3] shift of a group |
| N=C=C(Cl)SCN.O | 77 ± 1 | loss of water |
| NCS[C@H](Cl)[C@H]1NO1 | 79 ± 1 |  |
| NC/[S+]=C(\Cl)CN[O-] | 80 ± 2 | [1,3] hydrogen shift |

From CC[C@H]1[C@H](O)[C@H]1OC

| product | barrier (kcal/mol) | kind |
|---|---|---|
| C/C=C\C(CO)OC | 66 ± 1 |  |
| CC/C(=C\O)COC | 68 ± 1 |  |
| CCC/C(=C/O)OC | 70 ± 1 |  |
| CCCC(C=O)OC | 71 ± 1 |  |
| CCC1=CC1OC.O | 82 ± 1 | loss of water |
| CCC1C=C1OC.O | 88 ± 1 | loss of water |

From C[C@]1(Cl)O[C@H]1S.OPC(F)N=S

| product | barrier (kcal/mol) | kind |
|---|---|---|
| CC1(Cl)OC1S/[SH]=N/C(F)PO | 25 ± 2 | addition |

From CCC#CC(C)P

| product | barrier (kcal/mol) | kind |
|---|---|---|
| CC=C=C(P)CC | 53 ± 1 | [1,3] shift of a group |
| CC/C=C1/PC1C | 61 ± 2 |  |
| C.CCC#CC=P | 80 ± 2 | loss of methane |
| C#CCC.CC=P | 98 ± 1 |  |

From CP1C[C@H]([SiH3])C[C@]1(C)N

| product | barrier (kcal/mol) | kind |
|---|---|---|
| CP1C[C@H]2C[C@]1(C)N[SiH2]2.[H][H] | 52 ± 1 | loss of hydrogen |
| CC1=CC([SiH3])CP1C.N | 67 ± 1 | loss of ammonia |
| CPCC([SiH3])/C=C(\C)N | 68 ± 2 |  |
| C=C1CC([SiH3])CP1C.N | 77 ± 1 | loss of ammonia |

From C1O[C@H]2S[C@@H]12.O=CSC#CF

| product | barrier (kcal/mol) | kind |
|---|---|---|
| O=CSC1=C(F)S[C@H]2CO[C@@H]12 | 36 ± 1 |  |

From N=NC(N)N.NC(=O)n1cnc(=O)s1

| product | barrier (kcal/mol) | kind |
|---|---|---|
| NC(N)=NNC(N)(O)n1cnc(=O)s1 | 44 ± 1 | addition |

From C=C(C(C)N)C(C)(O)O

| product | barrier (kcal/mol) | kind |
|---|---|---|
| C=C(C(C)=O)C(C)N.O | 48 ± 1 | loss of water |
| C[C@H](N)[C@@]1(C)O[C@]1(C)O | 67 ± 1 |  |
| CC(=O)[C@](C)(O)[C@@H](C)N | 74 ± 1 |  |
| C=CC(C)N.CC(=O)O | 80 ± 1 | loss of acetic acid |
| C.C=C(C(=O)O)C(C)N | 82 ± 1 | loss of methane |
| C=CC(C)(O)O.CC=N | 103 ± 1 |  |